[1,5] shift of a group, calculated barrier (electronic energies, gas phase; closed-shell steps only; ±0.7 kcal/mol)

barrier in kcal/mol
CC1ON=C1C(=O)Br>>CC1OC(Br)=C1N=O  50.8
CN/C(CBr)=C(/O)C(C)=C=N>>CC(=N)/C(C)=C(/O)C(=N)CBr  55.9
O=C(O)c1ccc(CCl)o1>>C=C1C=CC(Cl)(C(=O)O)O1  56.9
CC/C=C(C)\C=C\Cl>>C=C/C(C)=C\C(C)Cl  70.1
Fc1ccc(C(F)F)o1>>F/C=C1\C=CC(F)(F)O1  74.9
C=CC=C=C(C)N(P)CO>>CC/C=C\C#CN(P)CO  84.6
N#CCc1ccc(C(F)F)o1>>C=C1C=CC(C#N)(C(F)F)O1  84.9
C=CC1=CC(N)CC1>>NC/C=C1\C=CCC1  90.0
CP(C)(=O)c1ccc(O)o1>>C/[P+]([O-])=C1/C=CC(C)(O)O1  91.3
Cc1ccc(C(=O)OO)o1>>CC1(OO)C=CC(=C=O)O1  91.3
CSc1ccc(C(N)=O)o1>>CSC1(N)C=CC(=C=O)O1  95.7
NC(=O)c1ccco1>>NC1C=CC(=C=O)O1  97.0